Easiest reactions found, calculated (gas phase, electronic energies; products apart; closed-shell steps only; machine-learned potential, ±0.6 kcal/mol)

CC(C)(ON)C(=O)ON

| product | barrier (kcal/mol) | reaction energy (kcal/mol) |
|---|---|---|
| CC1(C)ONC1(O)ON | 55.6 | +18.3 |
| CC(C)=C(O)ON.N=O | 60.4 | +54.7 |